Calculated reactions (gas phase, no zero-point energy; relative to separate molecules; closed-shell steps only; ±0.7 kcal/mol)

CCC1=NCOCO1
1. C=NC(=O)CC.C=O; barrier 36 kcal/mol
2. C/C=C1\NCOCO1; barrier 73 kcal/mol
CC([SiH3])(P)S.Cn1nnc(N)c1CN
1. CN1[C@H](CN)C(N)=NN1[SiH2][C@](C)(P)S; barrier 40 kcal/mol
CC/C(C)=C(\C)CON
1. C=C(C)C(C)CC.N=O; barrier 46 kcal/mol
C=C(/C(CCC)=N/N)N(C)N
1. C=C(N=N)C(=C)N(C)N.CC; barrier 73 kcal/mol